Lowest calculated barriers found (gas phase, no zero-point energy; machine-learned potential, ±0.02 eV)

# O=C=C1OCCNS1
1. N=CCOC(=S)C=O; activation energy 2.16 eV   ΔE -0.67 eV
2. C=CNSC(=O)C=O; activation energy 2.44 eV   ΔE -0.66 eV
3. O=CCN[S+]=C=C[O-]; activation energy 2.90 eV   ΔE +1.04 eV
4. O=C=C1O[CH-]C[NH2+]S1; activation energy 3.41 eV   ΔE +3.23 eV
5. C=CNSC(O)=C=O; activation energy 3.46 eV   ΔE +0.15 eV
6. O=CCNSC#CO; activation energy 3.86 eV   ΔE +1.04 eV
7. C=NSC(=C=O)OC; activation energy 4.68 eV   ΔE +0.60 eV